Calculated reaction path (electronic energies, gas phase; from a machine-learned potential, ±0.4 kcal/mol)

FC#CC1BC1 → B/C=C/C#CF

Start (Å)
F -2.044 1.282 -2.720
C -1.184 0.978 -1.817
C -0.364 0.702 -0.986
C 0.568 0.342 0.053
B -0.000 0.048 1.455
C 0.529 -1.104 0.623
H 1.558 0.768 -0.046
H -0.555 0.463 2.407
H -0.157 -1.809 0.169
H 1.502 -1.526 0.843

Saddle point (Å), 33.2 kcal/mol above the start
F -1.555 0.971 -3.184
C -0.859 0.792 -2.122
C -0.199 0.630 -1.133
C 0.554 0.407 0.075
B -0.055 -0.194 1.540
C 0.839 -0.888 0.611
H 1.240 1.189 0.369
H -0.523 0.380 2.449
H -0.569 -1.287 1.224
H 0.979 -1.856 0.152

Product (Å), -15.9 kcal/mol from the start
F 0.074 1.047 -3.967
C 0.072 0.876 -2.702
C 0.068 0.700 -1.515
C 0.066 0.520 -0.101
B -0.098 -0.730 2.052
C -0.106 -0.670 0.521
H 0.212 1.412 0.496
H 0.082 0.280 2.659
H -0.268 -1.750 2.640
H -0.251 -1.543 -0.105

Bond lengths, start to saddle to product (Å; atoms in order): C4–B5 1.54, 1.70, 2.50; C6–H9 1.08, 1.59, 2.38; B5–H9 2.26, 1.25, 1.19


C[SiH](N)C(=N)N → C[SiH](N)N[C]N ([1,2] shift of a group)

Start (Å)
C -0.137 0.602 1.813
Si -0.489 0.540 -0.008
N 0.611 1.609 -0.785
C -0.196 -1.185 -0.715
N -1.072 -2.126 -0.675
N 1.026 -1.429 -1.286
H -0.730 -0.144 2.343
H -0.392 1.580 2.225
H 0.916 0.408 2.016
H -1.928 0.805 -0.237
H 0.579 1.731 -1.784
H 0.860 2.475 -0.337
H -1.943 -1.781 -0.282
H 1.773 -0.780 -1.126
H 1.262 -2.388 -1.479

Saddle point (Å), 40.4 kcal/mol above the start
C -0.471 0.420 1.967
Si -0.522 0.445 0.098
N 0.764 1.497 -0.283
C -0.138 -0.881 -1.395
N -0.492 -1.504 -0.231
N 0.928 -1.405 -1.975
H -1.257 -0.222 2.368
H -0.623 1.423 2.370
H 0.484 0.043 2.332
H -1.891 0.826 -0.299
H 0.997 1.762 -1.223
H 1.161 2.108 0.410
H -1.504 -1.399 -0.098
H 1.372 -0.942 -2.745
H 1.334 -2.259 -1.613

Product (Å), 9.8 kcal/mol from the start
C -0.185 -0.206 1.832
Si -0.679 0.604 0.239
N 0.669 1.547 -0.261
C -0.288 -1.456 -1.694
N -1.047 -0.517 -1.041
N 1.020 -1.302 -1.471
H -0.992 -0.834 2.207
H 0.039 0.540 2.597
H 0.696 -0.833 1.698
H -1.949 1.339 0.426
H 0.623 2.059 -1.127
H 1.183 2.072 0.430
H -2.025 -0.637 -1.246
H 1.640 -1.944 -1.923
H 1.436 -0.515 -0.984

Bond lengths, start to saddle to product (Å; atoms in order): Si2–C4 1.89, 2.03, 2.85; Si2–N5 2.81, 1.98, 1.74